Calculated reaction energies (gas phase, no zero-point energy; products apart; from a machine-learned potential, ±0.6 kcal/mol)

**C=CCO/C=C/SC**

| product | reaction energy (kcal/mol) |
|---|---|
| C=CCC(C=O)SC | -17.9 |
| C=CC.CSC=C=O | +4.3 |
| C=C=C.CSCC=O | +17.2 |
| CSC1=COCC1C | -21.9 |
| CSCC1C=CCO1 | -17.4 |

**C=CC/C=C/OC(Cl)C=C**

| product | reaction energy (kcal/mol) |
|---|---|
| C=CCC(C=O)C/C=C\Cl | -16.7 |
| C=CCC(C=O)C/C=C/Cl | -16.1 |
| C=C=CO/C=C/CC=C.Cl | +32.1 |
| C=CCC/C=[O+]\[C-](Cl)C=C | +41.8 |
| C=CCC1CC=C(Cl)OC1 | -22.9 |